Calculated relative energies of isomers, kcal/mol (electronic energies, gas phase; best shapes found; ±0.7 kcal/mol)

| isomer | energy |
|---|---|
| NC(=O)CCCC=O | 0.0 |
| NC1=CCCC(O)O1 | 14.2 |
| N/C(O)=C/CCC=O | 24.4 |

| isomer | energy |
|---|---|
| N#CC#COC1OPC1=O | 0.0 |
| N#CC#COC(=P)OC=O | 4.4 |
| N#CC#CO[C@]12O[C@H]1OP2 | 28.6 |
| N#CC#COC1(O)C=[O+][P-]1 | 49.2 |